Loss of methanol, calculated barrier and reaction energy (gas phase, electronic energies; products apart; closed-shell steps only; machine-learned potential)

(barrier, reaction energy; kJ/mol)
COC(O)(S)CP → CO.O=C(S)CP: 171 ± 2, 17 ± 2
COC(=O)OCN → CO.O=C1NCO1: 302 ± 2, 130 ± 2
COC(=O)COC(=O)OC → CO.COC(=O)OC=C=O: 332 ± 2, 213 ± 2
COC1(O)N=C=CN1C → CN1C=C=NC1=O.CO: 184 ± 9, 32 ± 9
C=C(OC)C(C)(CC)OCBr → C#CC(C)(CC)OCBr.CO: 354 ± 3, 151 ± 3
C=C[C@](C)(N)[C@](N)(N=C)OC → C=CC(C)(N)C(=N)N=C.CO: 223 ± 3, 61 ± 3
COCCOC(=O)OCO → C=COC(=O)OCO.CO: 326 ± 2, 68 ± 2
COC(C)(S)N=C(F)F → CC(=S)N=C(F)F.CO: 151 ± 3, 49 ± 3
COC(=O)OCB(O)O → CO.O=C1OCB(O)O1: 246 ± 3, 76 ± 3
C=C1C[C@](C)(Cl)[C@@]1(O)OC → C=C1CC(C)(Cl)C1=O.CO: 187 ± 3, 47 ± 3
C=C=C(CCCN)OC → C=C=C=CCCN.CO: 349 ± 3, 109 ± 3
COCCOC(=O)OCBr → C=COC(=O)OCBr.CO: 309 ± 3, 70 ± 3